Loss of hydrogen, calculated barrier and reaction energy (electronic energies, gas phase; products apart, ions in contact; closed-shell steps only; ±0.5 kcal/mol)

(barrier, reaction energy; kcal/mol)
C/C(S)=C/P>>CC(=S)C=P.[H][H]  42.7  30.7
CC1=C([SiH3])P1>>C=C1P=C1[SiH3].[H][H]  62.5  37.4
[NH2+]=C1COCO1>>Nc1coc[o+]1.[H][H]  68.8  44.0
CC(C)(P)NCO>>CC1(C)NCOP1.[H][H]  71.6  5.5
CC/N=C/C#CN>>CCN=C=C=C=N.[H][H]  78.3  29.9
CCCC(S)OC>>CCCC(=S)OC.[H][H]  81.7  17.6
C=C(N)C(O)[SiH2]O>>C=C(N)C(=O)[SiH2]O.[H][H]  89.3  22.3
NC1CNCC1(O)O>>N=C1CNCC1(O)O.[H][H]  103.0  32.0
C=C(F)C=N>>C=C(F)C#N.[H][H]  106.5  23.2
[NH2+]=C1COCO1>>N=C1COC=[O+]1.[H][H]  115.0  48.9